Computed reactions and their energies (gas phase, no zero-point energy; reactants and products apart; closed-shell steps only)

reaction, reaction energy (kcal/mol)
C=CC(N)C=O.CC(C)=C(C)O -> CC(=O)C(C)(C)[C@H](C)[C@@H](N)C=O | -35.2 ± 0.8
C=CC(N)C=O.CC(C)=C(C)O -> C=C[C@H](N)[C@@H](O)[C@](C)(O)C(=C)C | -15.8 ± 0.8
C=C(C(C)CN)N(C)CN -> C/N=C(/C)C(C)CN.C=N | 17.8 ± 0.7
C=C(C(C)CN)N(C)CN -> C[C@H]1CN[C@]1(C)N(C)CN | 9.0 ± 0.7
C=C(C(C)CN)N(C)CN -> CN(CN)[C@]1(C)C[C@H]1CN | 10.4 ± 0.7
C=C(C(C)CN)N(C)CN -> C=C(NC)C(C)CN.C=N | 17.4 ± 0.7
C=C(C(C)CN)N(C)CN -> C=C(CC)N(C)CN.C=N | 22.4 ± 0.7
C=C(C(C)CN)N(C)CN -> C[C@H]1CNC[C@H]1N(C)CN | -3.1 ± 0.7
CC1(C)CNC1(C)N=O -> C=C(C)CN/C(C)=N\O | -22.6 ± 0.6
CC1(C)CNC1(C)N=O -> CC1(C)C=[NH+]C1(C)N[O-] | 38.8 ± 2.1
CC1(C)CNC1(C)N=O -> CN1C(C)(C)C1(C)N=O | 10.5 ± 0.7
C1NOC12N=N2.ClC1=CCSS1 -> Cl[C@]1(N2N[C@@]23CNO3)C=CSS1 | -19.3 ± 0.8
C#CC/C(C)=N/N(C)C(=O)O -> C#CC/C(C)=N/NC.O=C=O | -0.3 ± 0.8
C=CC(N=C=O)c1ccc(N)cc1 -> Nc1ccc(C2=NC(=O)CC2)cc1 | -19.4 ± 0.9
C=CC(N=C=O)c1ccc(N)cc1 -> C=CC(N=C=O)C1=CCC(=N)C=C1 | 28.3 ± 0.9
C=CC(Br)N=C=O -> C=C/C=N\C(=O)Br | 5.9 ± 0.5
C=CC(Br)N=C=O -> O=C=N/C=C/CBr | -3.9 ± 0.5
C=CC(Br)N=C=O -> N#COC/C=C/Br | 26.8 ± 0.5
C=CC(Br)N=C=O -> O=C1CC(Br)C=N1 | -7.9 ± 0.5
C=CC(Br)N=C=O -> O=C1CCC(Br)=N1 | -11.8 ± 0.5
C=NSCOC.CN[C@H]1N[C@@H]1C -> COCSNCN(C)[C@H]1N[C@@H]1C | -14.9 ± 0.8
N[C@]12CC[C@@]1(F)CCO2 -> N=C1CCC1(F)CCO | 10.7 ± 0.6
N[C@]12CC[C@@]1(F)CCO2 -> F.NC12CCC1=CCO2 | 30.5 ± 0.6
N[C@]12CC[C@@]1(F)CCO2 -> CCC1(F)CCOC1=N | -13.0 ± 0.6
N[C@]12CC[C@@]1(F)CCO2 -> NC1=CCC1(F)CCO | 13.8 ± 0.6
N[C@]12CC[C@@]1(F)CCO2 -> NC(=O)C1(F)CCCC1 | -35.9 ± 0.6
N[C@]12CC[C@@]1(F)CCO2 -> N=C1CCC(F)CCO1 | -12.1 ± 0.6
C=C(C)PCC.CC(C)(S)OS -> CCPC(C)(C)SOC(C)(C)S | -26.3 ± 0.8
C=C(C)PCC.CC(C)(S)OS -> CCPC(C)(C)SC(C)(C)OS | -15.6 ± 0.8
C=C(C)PCC.CC(C)(S)OS -> CCPC(C)CSC(C)(C)OS | -17.9 ± 0.8
C=NC(CF)(CCN)C(C)=O -> C=N[C@]1(CF)CCN[C@]1(C)O | -8.7 ± 0.8
C=NC(CF)(CCN)C(C)=O -> CC(=O)C1(CF)CCNCN1 | -13.2 ± 0.8
C=NC(CF)(CCN)C(C)=O -> C=C1OCNC1(CF)CCN | 0.3 ± 0.8
C=NC(CF)(CCN)C(C)=O -> C/N=C(\CF)CCN.C=C=O | 23.5 ± 0.8
C=NC(CF)(CCN)C(C)=O -> C=NC(CF)(CCN)C(=C)O | 11.5 ± 0.8
C=NC(CF)(CCN)C(C)=O -> C=N.C=NC(C)(CF)C(C)=O | 20.1 ± 0.8
C=NC(CF)(CCN)C(C)=O -> CC(=O)[C@]1(CF)C[C@H](N)CN1 | -17.4 ± 0.8
CC(/C=C/N=O)CN -> C[C@H](CN)[C@@H]1C=NO1 | -0.8 ± 0.6
CC(/C=C/N=O)CN -> C[C@H]1[C@H](N)[C@@H]1/C=N\O | -9.1 ± 0.6
CC(/C=C/N=O)CN -> CC(C=C=NO)CN | 2.2 ± 0.6